Computed activation energies (gas phase, electronic energies; ±1.6 kJ/mol)

product, barrier (kJ/mol)

**CCCC(OC)OC=O**
CC/C=C\OC.O=CO	175
CC/C=C/OC.O=CO	181
CCCC=O.COC=O	225
CCCC(O)OC.[C-]#[O+]	300
CC/C=C\OC=O.CO	321
CO[C@H]1C[C@H](C)[C@H](O)O1	371
**O=C=NC1(NO)NO1**
O=c1nc(NO)[nH]o1	127
O=C=N/C(NO)=[NH+]/[O-]	148
N#C[O-].O/[NH+]=C1/NO1	171
O=C=N/C(=N\O)NO	188
OC1=NC2(NO1)NO2	232